Calculated start, saddle point and product (gas phase, no zero-point energy; ±0.5 kcal/mol)

C/C=C(\N)CNO → C/C=C(\N)C=N.O (loss of water)

Start (Å)
C 1.548 0.742 -1.889
C 1.196 0.433 -0.467
C 0.188 -0.355 -0.073
N -0.680 -1.046 -0.925
C -0.043 -0.672 1.374
N -1.445 -0.480 1.740
O -1.652 0.928 1.934
H 2.621 0.646 -2.054
H 1.272 1.764 -2.159
H 1.057 0.067 -2.589
H 1.803 0.878 0.309
H -0.770 -0.652 -1.846
H -1.581 -1.195 -0.497
H 0.163 -1.732 1.546
H 0.624 -0.073 1.999
H -1.585 -0.862 2.667
H -2.317 1.142 1.278

Saddle point (Å), 59.0 kcal/mol above the start
C 1.870 0.358 -1.923
C 1.416 0.057 -0.528
C 0.150 -0.267 -0.216
N -0.880 -0.378 -1.133
C -0.228 -0.567 1.192
N -1.504 -1.028 1.392
O -1.838 0.730 2.325
H 2.936 0.168 -2.038
H 1.697 1.403 -2.196
H 1.343 -0.264 -2.649
H 2.132 0.113 0.280
H -0.832 0.233 -1.930
H -1.794 -0.437 -0.712
H 0.568 -0.969 1.817
H -0.501 0.509 1.720
H -1.583 -1.439 2.319
H -2.552 1.316 2.631

Product (Å), -36.5 kcal/mol from the start
C 2.107 0.170 -1.856
C 1.716 -0.408 -0.534
C 0.436 -0.420 -0.104
N -0.643 -0.005 -0.868
C 0.132 -0.891 1.244
N -1.034 -0.742 1.750
O -3.023 1.380 1.682
H 3.153 -0.023 -2.084
H 1.966 1.255 -1.864
H 1.494 -0.233 -2.666
H 2.476 -0.790 0.135
H -0.438 0.688 -1.574
H -1.454 0.244 -0.314
H 0.967 -1.348 1.780
H -2.506 0.556 1.587
H -1.056 -1.079 2.714
H -3.892 1.183 1.320

Changing bonds at start, saddle and product (Å; atoms numbered as listed): C5–H15 1.09, 1.23, 3.03; N6–O7 1.44, 2.02, 2.91; O7–H15 2.49, 1.48, 0.98